Calculated reactions, lowest barriers found (gas phase, electronic energies; products apart; machine-learned potential, ±0.6 kcal/mol)

ClCC1=COCC1Cl

| product | barrier (kcal/mol) | reaction energy (kcal/mol) | kind |
|---|---|---|---|
| Cl.ClCc1ccoc1 | 36 | 3 | loss of hydrogen chloride |
| O=C[C@@]1(CCl)C[C@H]1Cl | 60 | 10 | [1,3] shift of a group |
| C/C(Cl)=C(\C=O)CCl | 70 | 0 |  |